Isomers, calculated energies in kcal/mol (gas phase, no zero-point energy; best shapes found; ±0.6 kcal/mol)

| isomer | energy |
|---|---|
| CC1=C2C(=CC[SiH]2N)C[SiH2]1 | 0.0 |
| C=C1C=C[SiH](N)/C1=C(\C)[SiH3] | 26.6 |
| CC(=[SiH2])C1=C(C)C=C[SiH]1N | 44.1 |
| C=C1C[C@@H]2N[Si@@H]2/C1=C(\C)[SiH3] | 62.3 |
| C=CC(=C)/C([SiH]=N)=C(/C)[SiH3] | 71.0 |

| isomer | energy |
|---|---|
| C=C1N=CCC(CO)=C1Br | 0.0 |
| C=C1N[C@@H]2C[C@H]3[C@@H](O2)[C@@]13Br | 4.6 |
| C=C1NC2CC(=C1Br)CO2 | 32.0 |
| CC1=C(Br)C2=COC(C2)N1 | 32.9 |

| isomer | energy |
|---|---|
| C[C@@H]1CC[C@H](C)[SiH2]O1 | 0.0 |
| C[C@@H]1CC[C@@](C)([SiH3])O1 | 40.0 |
| C/C([SiH3])=C\CC(C)O | 46.2 |
| C/C([SiH3])=C/CC(C)O | 47.5 |
| C=C([SiH3])CCC(C)O | 49.0 |
| C/C=C\CC(C)(O)[SiH3] | 51.7 |
| C=CCCC(C)(O)[SiH3] | 55.3 |
| C[C@@H]1CC[C@@](C)([SiH2-])[OH+]1 | 99.3 |

| isomer | energy |
|---|---|
| C/C(=C\F)C(C)(C)Br | 0.0 |
| C=C(C)C(C)(Br)CF | 1.9 |
| C=C(Br)CC(C)CF | 4.0 |
| C[C@@]1(CF)C[C@]1(C)Br | 10.0 |

| isomer | energy |
|---|---|
| C/C=C1/CS[C@@H](C)[C@@H]1N | 0.0 |
| C/C=C1/CSCCC1N | 1.8 |
| CC[C@@]12CS[C@@H](C)[C@@H]1N2 | 4.5 |
| C=C(CC)C(N)C(C)=S | 13.0 |
| C=CSC/C(=C\N)CC | 16.2 |
| C=CC(N)/C(=C\C)CS | 21.4 |

| isomer | energy |
|---|---|
| C=C1OC(F)C1=O | 0.0 |
| O=C1CO/C1=C/F | 10.5 |
| FC1OC2=C1OC2 | 80.3 |
| F[C@@H]1O[C@H]2[CH-][O+]=C12 | 80.7 |

| isomer | energy |
|---|---|
| CCOC(C)C(N)=S | 0.0 |
| C[C@@H]1OCC[C@@]1(N)S | 5.5 |
| CCOC(C)C(=N)S | 13.0 |
| CCO/C(C)=C(/[NH3+])[S-] | 42.9 |

| isomer | energy |
|---|---|
| COCC(=O)C=C=N | 0.0 |
| COCC#CC(N)=O | 0.2 |
| N[C]C1COCC1=O | 11.9 |
| COCC(=O)C#CN | 15.7 |
| COCC(O)=C=C=N | 22.2 |
| COC1C(=O)/C1=C\N | 26.8 |

| isomer | energy |
|---|---|
| O=C1NCC(S)N1 | 0.0 |
| OC1=NC(S)CN1 | 16.7 |
| NCC(S)N=C=O | 19.4 |
| NC/C=N/C(=O)S | 27.7 |
| O=C1NC([S-])C[NH2+]1 | 43.3 |

| isomer | energy |
|---|---|
| C=C1NC(N)C1=C | 0.0 |
| C#CC(=C)C(N)N | 9.0 |
| CC1=C=CNC1N | 28.9 |